Calculated reactions, lowest barriers found (gas phase, no zero-point energy; products apart; ±0.02 eV)

Reactions of NC1=NCCC1Cl
* Cl.NC1=CCC=N1, Ea = 2.30 eV, reaction energy 0.91 eV
* Cl.NC1=NCC=C1, Ea = 2.37 eV, reaction energy 0.64 eV
* N=C1NCCC1Cl, Ea = 2.39 eV, reaction energy 0.15 eV
* C=CC(=N)N=C.Cl, Ea = 2.72 eV, reaction energy 1.79 eV
* NC1=C(Cl)CCN1, Ea = 3.94 eV, reaction energy 0.56 eV
* N=C=NCCCCl, Ea = 4.15 eV, reaction energy 0.82 eV
* N=C1N=CCC1Cl.[H][H], Ea = 4.29 eV, reaction energy 1.67 eV